Lowest calculated barriers found (gas phase, no zero-point energy; products apart; closed-shell steps only)

Reactions of N[C@@H]1CCC=C[C@@H]1[SiH3]
→ N.[SiH3]C1=CCCC=C1: barrier 3.08 ± 0.03 eV, energy change +0.56 ± 0.02 eV  (loss of ammonia)
→ [NH3+][C@@H]1[CH-]CC=C[C@@H]1[SiH3]: barrier 3.49 ± 0.02 eV, energy change +3.26 ± 0.02 eV  ([1,3] hydrogen shift)
→ N/C=C/CC/C=C/[SiH3]: barrier 3.58 ± 0.02 eV, energy change +0.80 ± 0.02 eV
→ [SiH3][C@H]1[C@@H]2CCC[C@H]1N2: barrier 3.71 ± 0.03 eV, energy change +0.66 ± 0.02 eV
→ N=CCC/C=C\C[SiH3]: barrier 4.32 ± 0.02 eV, energy change +0.74 ± 0.02 eV
→ CC/C=C\C([SiH3])=C/N: barrier 4.43 ± 0.02 eV, energy change +0.49 ± 0.02 eV
→ CC/C=C\C([SiH3])C=N: barrier 4.51 ± 0.02 eV, energy change +0.73 ± 0.02 eV

Reactions of S[C@@H]1C=CCC[C@@H]1Cc1ccccc1
→ C=CCCC(C=S)Cc1ccccc1: barrier 2.60 ± 0.10 eV, energy change +1.00 ± 0.04 eV
→ S=C/C=C\CCCCc1ccccc1: barrier 3.46 ± 0.04 eV, energy change +0.81 ± 0.04 eV